Calculated reactions (gas phase, electronic energies; closed-shell steps only; machine-learned potential, ±3 kJ/mol)

reaction, barrier (kJ/mol)
CC[C@H](Cl)[C@@](C)(N)C(N)=O >> CC[C@H](Cl)[C@@](C)(N)C(=N)O  212
CC[C@H](Cl)[C@@](C)(N)C(N)=O >> C/C=C\C(C)(N)C(N)=O.Cl  233
CC[C@H](Cl)[C@@](C)(N)C(N)=O >> CC[C@H](Cl)[C@@]1(C)N[C@@]1(N)O  255
CC[C@H](Cl)[C@@](C)(N)C(N)=O >> CC[C-](Cl)C(C)([NH3+])C(N)=O  273
CC[C@H](Cl)[C@@](C)(N)C(N)=O >> CCC(Cl)C(C)=N.N.[C-]#[O+]  319
CC[C@H](Cl)[C@@](C)(N)C(N)=O >> CC[C@H](Cl)[C@@H](C)N.N=C=O  396
CC[C@H](Cl)[C@@](C)(N)C(N)=O >> CC(=N)C(N)=O.CCCCl  422
CSCC(=O)CN[N+](=O)[O-] >> CSCC(=O)C/N=[N+](\[O-])O  178
CSCC(=O)CN[N+](=O)[O-] >> CSCC(=O)C=N.O=NO  196
CSCC(=O)CN[N+](=O)[O-] >> CS(=O)CC(=O)CNN=O  262
CSCC(=O)CN[N+](=O)[O-] >> C=N.CSCC(=O)ON=O  266
CSCC(=O)CN[N+](=O)[O-] >> CSCC(=O)CO[N+](=N)[O-]  317